Lowest calculated barriers found (electronic energies, gas phase; relative to separate molecules; from a machine-learned potential, ±4 kJ/mol)

Start: C=C(BO)CC.ClC1(Cl)CC=N1

| product | reaction energy (kJ/mol) | barrier (kJ/mol) |
|---|---|---|
| C/C=C(\BO)CC1CC(Cl)(Cl)N1 | -123 | 115 |
| CC[C@](Cl)(BO)C[C@@H]1CC(Cl)=N1 | -132 | 156 |
| CCC(BO)CN1C=CC1(Cl)Cl | -29 | 191 |
| C=C(BO/C=N\C(C)(Cl)Cl)CC | -107 | 329 |
| C=NC(Cl)(Cl)COBC(=C)CC | -72 | 355 |